Isomers by computed energy, kJ/mol (gas phase, no zero-point energy; best shapes found; machine-learned potential, ±3 kJ/mol)

COC([O-])(CO)CSC < COC(CO)(C[S-])OC < COC(O)([CH-]SC)CO < COC(O)([CH-]O)CSC
0, 24, 94, 196

C[C@H]1NNC[C@@](C)(S)[C@@H]1O < CCNNCC(C)(S)C=O < CNN[C@H](C)[C@@H](O)C(C)=S
0, 68, 70

C=NNCNC=O < OC1CN=NCN1 < C=NNC/N=C/O < NC/N=N\CC=O < OC1C=N[N-]C[NH2+]1
0, 55, 65, 110, 195

CO[SiH]1C[BH-](C)/C(=[O+]/C)C1 < C[O+](C)[B-]1(C)C[SiH2]CC1=O < COC1(OC)C[SiH2]CB1C
0, 5, 34

CC1=CCNC1(C)CCl < C[C@]12CCN[C@@]1(CCl)C2 < C=C(CCl)/C(C)=C\CN
0, 35, 75

COC(C)(O)C/N=C(/C)[O-] < COC(C)([O-])CNC(C)=O < C=C([O-])NCC(C)(O)OC < [CH2-]C(O)(CNC(C)=O)OC < COC(C)(O)[CH-]NC(C)=O
0, 11, 61, 164, 167